Calculated reactions (electronic energies, gas phase; relative to the pair in contact; products in contact; machine-learned potential, ±0.02 eV)

O=[C:1]=C[CH2:2][Cl:3].[Cl-:4] → [O-]/[C:1](=C/[CH2:2][Cl:4])[Cl:3] (two become one): broken C2–Cl3; formed C1–Cl3, C2–Cl4; ΔE = +0.08 eV; Ea = 0.71 eV

ClC[CH:1]=C=[O:2].[Cl-] → ClC[C:1]#C[OH:2].[Cl-] (hydrogen shift, carried by another molecule): broken C1–H3; formed O2–H3; ΔE = +0.69 eV; Ea = 1.25 eV

O=[C:1]=C[CH2:2][Cl:3].[Cl-] → O=[C:1]1C=[CH:2]1.[Cl-].[ClH:3] (loss of hydrogen chloride): broken C2–Cl3, C2–H4; formed C1–C2, Cl3–H4; ΔE = +0.80 eV; Ea = 2.30 eV

O=C=[CH:1][CH2:2]Cl.[Cl-:3] → Cl[CH2:2][Cl:3].[O-]C#[CH:1] (substitution at carbon): broken C1–C2; formed C2–Cl3; ΔE = +1.93 eV; Ea = 3.93 eV

* * *

C=[O+:2][CH3:3].CP(C)C=C=[O:1] → C=[O:2].CP(C)C=C=[O+:1][CH3:3] (substitution at carbon): broken O2–C3; formed O1–C3; ΔE = +0.21 eV; Ea = 0.68 eV